Loss of methylamine: 6 computed examples (gas phase, electronic energies; products apart; closed-shell steps only; from a machine-learned potential)

(barrier, reaction energy; kcal/mol)
- CC[C@@H](O)[C@H](CSN)NC → CCC(C=O)CSN.CN: 77.6 ± 0.7, 11.2 ± 0.7
- CN[C@@H](C)O[C@]1(C)CO1 → C=COC1(C)CO1.CN: 77.3 ± 0.6, 25.0 ± 0.6
- CNC(C)(O)N=C=C(C)C → CC(=O)N=C=C(C)C.CN: 38.8 ± 0.7, 8.3 ± 0.7
- C=C(C)OCC(N)(O)NC → C=C(C)OCC(N)=O.CN: 40.3 ± 0.7, -1.9 ± 0.7
- COCPC(C)CN → C/C=P/COC.CN: 81.7 ± 0.6, 24.3 ± 0.6
- N=C(O)CN → CN.N=C=O: 86.6 ± 0.3, 7.1 ± 0.3